Lowest calculated barriers found (gas phase, no zero-point energy; products apart; closed-shell steps only; from a machine-learned potential)

{
  "reactant": "CC(C)[C@@H]1[C@H]2[C@@H]1[C@@H]2[C@H]1CO1",
  "reactions_kj_mol": [
    {
      "product": "CC(C)[C@H]1[C@H]2/C(=C\\CO)[C@H]21",
      "reaction_energy": -30,
      "barrier": 293,
      "error": 2
    }
  ]
}

* * *

{
  "reactant": "FC(F)(F)c1ccc([C@H]2[C@H]3C[C@H]32)cc1",
  "reactions_kj_mol": [
    {
      "product": "C=C/C=C/c1ccc(C(F)(F)F)cc1",
      "reaction_energy": -125,
      "barrier": 179,
      "error": 4
    },
    {
      "product": "FC(F)(F)C1=CC/C(=C\\C2C=C2)C=C1",
      "reaction_energy": 151,
      "barrier": 283,
      "error": 4
    },
    {
      "product": "FC(F)(F)c1ccc(CC2=CC2)cc1",
      "reaction_energy": 30,
      "barrier": 552,
      "error": 9
    }
  ]
}

* * *

{
  "reactant": "C=CC[C@@H]1[C@@H]2[C@H]([SiH3])[C@H]12",
  "reactions_kj_mol": [
    {
      "product": "C=CCC1CC=C1[SiH3]",
      "reaction_energy": -97,
      "barrier": 276,
      "error": 2
    }
  ]
}

* * *

{
  "reactant": "C#CC[C@@H]1[C@H]2[C@@H]1[C@@H]2[C@H]1CO1",
  "reactions_kj_mol": [
    {
      "product": "C#CC[C@H]1[C@H]2[C@H](CC=O)[C@@H]12",
      "reaction_energy": -86,
      "barrier": 247,
      "error": 9
    },
    {
      "product": "C#CC[C@H]1[C@H]2[C@H](C(C)=O)[C@@H]12",
      "reaction_energy": -121,
      "barrier": 266,
      "error": 9
    },
    {
      "product": "C=C1C[C@@H]2[C@H]3[C@@H]2[C@@]13[C@H]1CO1",
      "reaction_energy": -136,
      "barrier": 319,
      "error": 9
    }
  ]
}

* * *

{
  "reactant": "C[Si](C)(C)[C@H]1[C@H]2[C@@H](CN)[C@H]21",
  "reactions_kj_mol": [
    {
      "product": "C[Si](C)(C)C1=CCC1CN",
      "reaction_energy": -109,
      "barrier": 274,
      "error": 3
    },
    {
      "product": "C.C[Si](C)=C1[C@H]2[C@@H](CN)[C@@H]12",
      "reaction_energy": 195,
      "barrier": 393,
      "error": 3,
      "type": "loss of methane"
    }
  ]
}

* * *

{
  "reactant": "CP(C)[C@@H]1[C@H]2[C@@H](Br)[C@H]21",
  "reactions_kj_mol": [
    {
      "product": "CP(C)/C=C/C=C\\Br",
      "reaction_energy": -107,
      "barrier": 240,
      "error": 9
    }
  ]
}

* * *

{
  "reactant": "C=CC[C@H]1[C@@H]2[C@@H](C)[C@H]12",
  "reactions_kj_mol": [
    {
      "product": "C=C/C=C\\[C@H]1C[C@@H]1C",
      "reaction_energy": -85,
      "barrier": 370,
      "error": 2
    },
    {
      "product": "C[C@H]1[C@@H]2[C@H]3CCC[C@]213",
      "reaction_energy": -57,
      "barrier": 438,
      "error": 1
    }
  ]
}

* * *

{
  "reactant": "C=C[C@H]1[C@H]2[C@H](CCl)[C@@H]12",
  "reactions_kj_mol": [
    {
      "product": "C/C=C\\C1C=C1CCl",
      "reaction_energy": 20,
      "barrier": 217,
      "error": 3
    }
  ]
}

* * *

{
  "reactant": "Nc1ccc([C@@H]2[C@@H]3[C@H](S)[C@H]23)cc1",
  "reactions_kj_mol": [
    {
      "product": "NC1=C[C@H]2S[C@H]3[C@H]4[C@@H]([C@@H]2C=C1)[C@@H]34",
      "reaction_energy": 59,
      "barrier": 246,
      "error": 4
    }
  ]
}

* * *

{
  "reactant": "N[C@H]1[C@H]2[C@@H]1[C@@H]2[C@H]1CO1",
  "reactions_kj_mol": [
    {
      "product": "N[C][C@@H]1C[C@H]1[C@H]1CO1",
      "reaction_energy": 27,
      "barrier": 221,
      "error": 2
    },
    {
      "product": "N[C@@H]1[C@H]2[C@H](CC=O)[C@@H]12",
      "reaction_energy": -90,
      "barrier": 244,
      "error": 9
    },
    {
      "product": "CC(=O)[C@H]1[C@@H]2[C@@H](N)[C@H]12",
      "reaction_energy": -125,
      "barrier": 263,
      "error": 9
    },
    {
      "product": "N[C@H]1[C@@H]2/C(=C/CO)[C@H]12",
      "reaction_energy": -24,
      "barrier": 300,
      "error": 2
    }
  ]
}

* * *

{
  "reactant": "N[C@H]1[C@H]2[C@H](CCO)[C@@H]12",
  "reactions_kj_mol": [
    {
      "product": "N=C[C@H]1C[C@@H]1CCO",
      "reaction_energy": -104,
      "barrier": 161,
      "error": 2
    },
    {
      "product": "N/C=C/C=C/CCO",
      "reaction_energy": -142,
      "barrier": 169,
      "error": 3
    },
    {
      "product": "NC1C=C(CCO)C1",
      "reaction_energy": -81,
      "barrier": 263,
      "error": 2
    }
  ]
}

* * *

{
  "reactant": "C1[C@H]2[C@@H]1[C@@H]2[C@H]1CO1",
  "reactions_kj_mol": [
    {
      "product": "C=C/C=C\\C1CO1",
      "reaction_energy": -107,
      "barrier": 186,
      "error": 1
    },
    {
      "product": "O=CC[C@H]1[C@@H]2C[C@H]12",
      "reaction_energy": -91,
      "barrier": 244,
      "error": 8
    },
    {
      "product": "CC(=O)[C@@H]1[C@H]2C[C@H]21",
      "reaction_energy": -126,
      "barrier": 261,
      "error": 9
    },
    {
      "product": "OC/C=C1\\[C@@H]2C[C@H]12",
      "reaction_energy": -23,
      "barrier": 299,
      "error": 1
    },
    {
      "product": "C1=C[C@@H]2C[C@H]12.C=O",
      "reaction_energy": 44,
      "barrier": 324,
      "error": 1,
      "type": "loss of formaldehyde"
    }
  ]
}